Calculated reaction energies (gas phase, electronic energies; relative to separate molecules; products apart, ions in contact)

product, reaction energy (kJ/mol)

Start: CP(C)[C@@H]1C=CC2=CC=C[C@@H]21
CP(C)C1C=CC2=C1CC=C2	-15 ± 3
CP(C)C1C=CC12C=CC=C2	98 ± 3
C1=CC2CC=CC2=C1.C=PC	136 ± 3

Start: C1=C[C@@H]2C(=C1)C=C[C@@H]2c1ccccc1
C1=CC2=C(C1)C(c1ccccc1)C=C2	-9 ± 2
C1=C[C@H]2[C@H]3C=C[C@@H]4C3=C[C@H]3[C@@H]4[C@]32C=C1	286 ± 2

Start: CC(C)[C@@H]1C=CC2=CC=C[C@H]21
CC(C)[C@@H]1C=C[C@H]2C=CC=C21	15 ± 2
CC(C)C1=CC=C2C=CCC21	-5 ± 2

Start: C=C1NC2CN12.OC(O)=C1CO1
CC1=[N+]2CC2N1.[O-]/C(O)=C1\CO1	34 ± 4